Loss of acetaldehyde, calculated (gas phase, electronic energies; products apart; closed-shell steps only; from a machine-learned potential)

barrier, reaction energy in kJ/mol
C=CO[C@@]1(Cl)C[C@@H](C)C1=C → C=C1C(Cl)=CC1C.CC=O: 201 ± 3, +30 ± 3
BC/C(C)=C(\C)OC=C → BCC(C)=C=C.CC=O: 272 ± 3, +97 ± 3
NC[Si@@]1(N)C[C@@H]1O → CC=O.NC[Si-]=[NH2+]: 272 ± 2, +50 ± 2
C[C@@H](Br)O[C@H](Br)CN → CC=O.NCC(Br)Br: 287 ± 2, +63 ± 2
C1CSCO1 → C=S.CC=O: 327 ± 1, +97 ± 2
CC(=O)[C@@](C)(CN)[C@H](C)N → C=C(CN)C(C)N.CC=O: 364 ± 3, +127 ± 3